Loss of acetaldehyde, calculated (electronic energies, gas phase; products apart; closed-shell steps only)

(barrier, reaction energy; kcal/mol)
C=CC(N=C)OCC>>C=N/C=C/C.CC=O  45 ± 1  2 ± 1
C=COC(F)(Cl)CBr>>CC=O.F/C(Cl)=C/Br  60 ± 1  17 ± 1
C/N=C(\N)CC(C)O>>C=C(N)NC.CC=O  35 ± 1  27 ± 1
CC(=O)/C(O)=N/C(C)O>>CC(=O)C(=N)O.CC=O  48 ± 1  7 ± 1
CCOCC(O)=C=O>>C=C(O)C=O.CC=O  47 ± 1  -14 ± 1
C=CC(N=C)OCC>>C=C/C=N\C.CC=O  47 ± 1  4 ± 1
C=CC(N=C)OCC>>C=C/C=N/C.CC=O  42 ± 1  0 ± 1
C=CC(C)(C)OCC>>CC=C(C)C.CC=O  45 ± 1  3 ± 1
C=C([C@H](C)[C@@H](C)O)N(O)C#N>>C=C(CC)N(O)C#N.CC=O  89 ± 1  14 ± 1
C[C@H](O)[C@@H](CN)SC=S>>CC=O.NCCSC=S  91 ± 1  14 ± 1
CCOCC(=C=O)N=O>>C=C(C=O)N=O.CC=O  44 ± 1  10 ± 2
CC(O[SiH3])N(C)C>>CC=O.CN(C)[SiH3]  34 ± 1  26 ± 1